Easiest reactions found, calculated (gas phase, no zero-point energy; reactants and products apart; closed-shell steps only)

product, barrier, reaction energy (kJ/mol)

# CC(C)(Cl)CF.CC1=C(F)S1
C[C-]1C(F)[S+]1C(F)C(C)(C)Cl	153 ± 9	6 ± 3  (addition)
CC(=S)[C@H](F)[C@H](F)C(C)(C)Cl	187 ± 3	-245 ± 3

# C[C@H]1CC[C@]2(C)CC[C@]12O
C[C@@H]1CCC(=O)[C@@H](C)CC1	293 ± 2	-62 ± 2
CC[C@@]1(C)CC[C@H](C)C1=O	312 ± 2	-70 ± 2
C=C1CC[C@H](C)[C@@]1(O)CC	413 ± 2	-5 ± 2

# C[C@H]1N(C)C(=S)[C@]12CC(=O)N2
C=C=O.CC1C(=N)C(=S)N1C	225 ± 3	163 ± 3  (retro-[2+2] cycloaddition)
C=C1C(=S)N(C)C1C.N=C=O	230 ± 3	55 ± 3  (retro-[2+2] cycloaddition)
C[C@H]1N(C)C(=S)[C@]12CC(O)=N2	267 ± 3	65 ± 3  ([1,3] hydrogen shift)

# CC(O)(C=N)C1([SiH3])OC=CO1
C[C@](O)(C=N)[C@]1([SiH3])O[C]CO1	239 ± 3	146 ± 3  ([1,2] hydrogen shift)
C/C(O)=C/N.[SiH2]=C1OC=CO1	239 ± 3	148 ± 3
C[C@]1(C=N)O[C@H]2CO[C@]1([SiH3])O2	268 ± 3	-42 ± 3
C[C@]1(C=N)O[C@@H]2CO[C@@]1([SiH3])O2	270 ± 4	-41 ± 3
C=C(C=N)C1([SiH3])OC=CO1.O	304 ± 3	68 ± 3  (loss of water)
C=N.CC(=O)C1([SiH3])OC=CO1	430 ± 3	86 ± 3

# C[C@H](N)[C@](Cl)(CN)CO
CC(N)/C(=C/N)CO.Cl	219 ± 3	75 ± 3  (loss of hydrogen chloride)
C=CC(Cl)(CN)CO.N	336 ± 3	77 ± 3  (loss of ammonia)
C=O.C[C@H](N)[C@H](Cl)CN	413 ± 3	94 ± 3  (loss of formaldehyde)
C=N.C[C@H](N)[C@@H](Cl)CO	449 ± 3	109 ± 3

# CC1(/N=C(/F)Br)CO1
C/C(C=O)=N/C(F)Br	210 ± 2	-55 ± 2

# CN1C[C@](O)(Br)[C@H]1F
Br.CN1CC(=O)C1F	161 ± 3	56 ± 3  (loss of hydrogen bromide)
Br.CN1CC(O)=C1F	225 ± 2	135 ± 2  (loss of hydrogen bromide)
CN(C)C(F)C(=O)Br	334 ± 2	-57 ± 2
CN1C=C(Br)C1F.O	369 ± 3	107 ± 2  (loss of water)

# C=C(N)C(C)(Br)N(O)C(C)=O
CC(=O)N1O[C@](C)(N)[C@@]1(C)Br	149 ± 3	2 ± 3
C[C@]1(O)CC(=N)[C@](C)(Br)N1O	207 ± 3	-23 ± 3
C/C(=N\O)OC/C(N)=C(/C)Br	212 ± 3	46 ± 3  ([3,3] sigmatropic shift)
CC(=N)C(C)(Br)N(O)C(C)=O	276 ± 3	-18 ± 3  ([1,3] hydrogen shift)
C[C@H]1OCC(=N)[C@@](C)(Br)N1O	294 ± 3	47 ± 3
C=C(O)N(O)C(C)(Br)C(=C)N	296 ± 3	87 ± 3  ([1,3] hydrogen shift)